Computed reactant, transition state and product (gas phase, no zero-point energy; ±3 kJ/mol)

CC/C(N)=N/N(CN)CO → CCC1(N)NN(CN)CO1

24
reactant, positions in Å
C 1.50 -1.55 -2.14
C 0.05 -1.06 -2.08
C -0.13 0.01 -1.04
N 0.28 1.27 -1.37
N -0.66 -0.32 0.09
N -0.74 0.80 1.00
C 0.22 0.57 2.07
N 1.57 0.77 1.56
C -2.10 0.83 1.49
O -2.50 -0.35 2.16
H 1.61 -2.32 -2.90
H 1.79 -1.98 -1.18
H 2.19 -0.74 -2.37
H -0.25 -0.66 -3.05
H -0.61 -1.88 -1.82
H 0.92 1.36 -2.14
H 0.40 1.89 -0.59
H 0.03 1.32 2.84
H 0.07 -0.42 2.50
H 1.86 -0.06 1.05
H 2.22 0.86 2.33
H -2.18 1.64 2.22
H -2.74 1.03 0.64
H -2.32 -1.07 1.54

24
transition state, 167 kJ/mol above the reactant
C 1.01 -2.08 -1.99
C -0.31 -1.33 -1.83
C -0.15 -0.08 -1.03
N -0.13 1.10 -1.60
N 0.07 -0.17 0.27
N -0.23 1.03 0.95
C 0.46 1.01 2.22
N 1.89 1.18 2.03
C -1.90 0.88 1.17
O -2.32 -0.22 0.63
H 0.86 -2.99 -2.58
H 1.41 -2.37 -1.02
H 1.76 -1.47 -2.49
H -0.72 -1.07 -2.81
H -1.05 -1.94 -1.32
H -0.28 1.21 -2.58
H -0.08 1.88 -0.96
H 0.08 1.86 2.79
H 0.19 0.10 2.79
H 2.27 0.35 1.58
H 2.35 1.25 2.93
H -1.96 0.95 2.27
H -2.25 1.82 0.73
H -0.48 -0.95 0.66

24
product, +32 kJ/mol relative to the reactant
C 0.66 -2.19 -1.84
C -0.63 -1.46 -1.49
C -0.39 -0.07 -0.93
N 0.22 0.78 -1.89
N 0.41 -0.08 0.28
N -0.07 1.11 0.93
C 0.41 1.16 2.29
N 1.82 1.48 2.29
C -1.51 0.96 0.81
O -1.69 0.45 -0.49
H 0.44 -3.16 -2.29
H 1.27 -2.37 -0.95
H 1.25 -1.61 -2.53
H -1.25 -1.34 -2.37
H -1.21 -2.02 -0.76
H -0.44 1.00 -2.62
H 0.49 1.65 -1.44
H -0.14 1.95 2.80
H 0.17 0.20 2.80
H 2.31 0.82 1.69
H 2.20 1.39 3.22
H -1.90 0.24 1.55
H -2.02 1.92 0.92
H 0.09 -0.88 0.84

Changing bonds at start, saddle and product (Å; atoms numbered as listed): O10-H24 0.96, 1.98, 2.59; C3-O10 4.00, 2.74, 1.46; N5-H24 2.33, 1.03, 1.03